Calculated reactions, lowest barriers found (gas phase, no zero-point energy; reactants and products apart; closed-shell steps only)

From C=C(O)C1NN1.O=S1N=COO1

| product | barrier (kcal/mol) | reaction energy (kcal/mol) | kind |
|---|---|---|---|
| O=C(CN1COOS1=O)C1NN1 | 50.5 ± 0.9 | -5.9 ± 0.8 | addition |
| O=S1OOCN1CC(O)=C1NN1 | 63.6 ± 0.9 | 12.6 ± 0.9 | addition |

From O=C1NC(=O)[C@@H](c2cccs2)[C@@H]1[C@H]1CO1

| product | barrier (kcal/mol) | reaction energy (kcal/mol) | kind |
|---|---|---|---|
| CC(=O)[C@@H]1C(=O)NC(=O)[C@H]1c1cccs1 | 59.7 ± 2.3 | -29.2 ± 1.1 |  |
| O=CC[C@@H]1C(=O)NC(=O)[C@H]1c1cccs1 | 63.3 ± 2.3 | -23.9 ± 1.1 |  |

From C=C/C(=C\C(=C)NOC)OC

| product | barrier (kcal/mol) | reaction energy (kcal/mol) | kind |
|---|---|---|---|
| C=C/C(=C\C(C)=N)OC.C=O | 33.2 ± 0.8 | -27.6 ± 0.8 | loss of formaldehyde |
| C=C1[CH-]C(OC)=CC[NH+]1OC | 47.9 ± 0.8 | 31.5 ± 0.8 | ring closure (ring of 6) |
| CO/N=C1/C=C(OC)C(C)C1 | 49.3 ± 0.8 | -36.1 ± 0.8 |  |

From CC1=C(N(C)O)[SiH2]1

| product | barrier (kcal/mol) | reaction energy (kcal/mol) | kind |
|---|---|---|---|
| CN=C=C(C)[SiH2]O | 40.2 ± 0.5 | -83.6 ± 0.5 |  |
| C=C1[SiH2]/C1=N\C.O | 55.2 ± 0.6 | -7.0 ± 0.5 | loss of water |
| C=C1[SiH2]/C1=N/C.O | 58.3 ± 2.1 | -4.4 ± 0.5 | loss of water |
| C=N.CC#C[SiH2]O | 61.3 ± 0.5 | -58.9 ± 0.5 |  |